Calculated reaction path (gas phase, electronic energies; ±0.5 kcal/mol)

COP(N)C1CS1 → CO.N=PC1CS1 (loss of methanol)

15
reactant, positions in Å
C -1.230 1.573 1.408
O -0.749 0.232 1.363
P 0.660 -0.038 0.561
N 1.078 -1.563 1.127
C -0.004 -0.583 -1.045
C 0.830 -0.361 -2.250
S -0.561 0.786 -2.106
H -1.816 1.678 2.318
H -0.403 2.285 1.424
H -1.860 1.783 0.544
H 1.637 -1.566 1.966
H 0.354 -2.267 1.172
H -0.666 -1.443 -1.052
H 1.805 0.088 -2.108
H 0.754 -1.077 -3.055

15
transition state, 52 kcal/mol above the reactant
C -1.711 0.664 1.151
O -0.440 0.178 1.600
P 1.170 -0.039 0.637
N 1.031 -1.563 1.198
C 0.351 -0.182 -0.984
C 1.182 0.208 -2.152
S -0.126 1.388 -1.769
H -2.407 0.594 1.983
H -1.592 1.703 0.858
H -2.074 0.083 0.306
H 1.735 -1.787 1.889
H -0.189 -0.926 1.693
H -0.338 -1.008 -1.121
H 2.186 0.566 -1.959
H 1.051 -0.350 -3.067

15
product, +35 kcal/mol relative to the reactant
C -2.327 0.114 0.865
O -1.232 0.720 1.517
P 2.121 -0.318 0.496
N 1.222 -0.912 1.643
C 0.963 -0.260 -0.889
C 1.496 0.250 -2.179
S 0.682 1.514 -1.183
H -2.723 -0.734 1.428
H -3.109 0.864 0.776
H -2.068 -0.225 -0.144
H 1.738 -0.966 2.518
H -0.551 0.048 1.656
H 0.083 -0.889 -0.882
H 2.568 0.361 -2.283
H 0.965 -0.041 -3.073

Changing bonds at start, saddle and product (Å; atoms numbered as listed): O2–P3 1.64, 1.89, 3.66; N4–H12 1.01, 1.46, 2.02; O2–H12 2.74, 1.13, 0.97